Computed reactions and their energies (gas phase, electronic energies; reactants and products apart)

O[C@@H]1O[C@@H]1O[SiH3]

| product | reaction energy (kJ/mol) |
|---|---|
| O=CC=O.O[SiH3] | -4 ± 2 |
| O=CC(O)O[SiH3] | -67 ± 2 |

---

C/C(N)=C\N1C=NO1.N#CP1C=CC1

| product | reaction energy (kJ/mol) |
|---|---|
| CC(=N)C(C1CP(C#N)C1)N1C=NO1 | -111 ± 4 |